[R]C(C)=C=O with ethanol (addition): computed barriers against R (gas phase, no zero-point energy; relative to separate molecules; lowest routes found; machine-learned potential, ±0.5 kcal/mol)

R = isopropyl: CC(=C=O)C(C)C.CCO → CCOC(=O)C(C)C(C)C

R,barrier / kcal/mol,reaction energy / kcal/mol
methoxy,30.9,-50.1
bromo,32.9,-46.4
oxiranyl,37.5,-41.5
silyl,38.1,-34.5
benzyl,41.0,-42.4
isopropyl,42.1,-42.0